Easiest calculated reactions found for CS(=O)(=O)CN=C=N, by partner (electronic energies, gas phase; relative to separate molecules; closed-shell steps only; machine-learned potential, ±0.8 kcal/mol)

hydrogen chloride: CS(=O)(=O)CNC(=N)Cl, barrier 15.4 kcal/mol, ΔE -20.8 kcal/mol
formonitrile oxide: CS(=O)(=O)Cn1cnoc1=N, barrier 21.4 kcal/mol, ΔE -51.5 kcal/mol
hydrogen sulfide: CS(=O)(=O)C/N=C(/N)S, barrier 29.2 kcal/mol, ΔE -25.0 kcal/mol
cyclopentadiene: CS(=O)(=O)CN(C#N)C1C=CCC1, barrier 29.2 kcal/mol, ΔE -20.1 kcal/mol
1,3-butadiene: C=CC(C)N(C#N)CS(C)(=O)=O, barrier 29.5 kcal/mol, ΔE -20.1 kcal/mol
isoprene: C=CC(C)CC(=N)/N=C\S(C)(=O)=O, barrier 34.3 kcal/mol, ΔE -10.2 kcal/mol
phosphaethene: C=S(=O)(CN=C=N)OPC, barrier 40.7 kcal/mol, ΔE 12.8 kcal/mol
methyl vinyl ether: COCCOS(C)(=O)=CN=C=N, barrier 70.5 kcal/mol, ΔE 36.8 kcal/mol